[4+2] cycloaddition, calculated barrier and reaction energy (gas phase, electronic energies; relative to separate molecules; from a machine-learned potential, ±0.04 eV)

(barrier, reaction energy; eV)
C#CC(=C)SN.O/C=C\P>>NSC1=C=C[C@@H](O)[C@@H](P)C1  1.36  -0.67
C=CC(=C)C=N.ClCN1C=CS1>>N=CC1=CC[C@@H]2[C@H](C1)SN2CCl  0.94  -2.00
C=CCSCO.C=NC(=S)C#N>>N#CC1=NCCC(CSCO)S1  0.40  -1.99
CC(=C=S)C1=NOO1.CO/C=C\S>>CO[C@@H]1[C@H](S)C(=S)C(C)=C2OON21  0.85  -1.19
C=C1C=CC1=O.NC1CN=C1F>>N[C@@H]1CN2CC3=C[C@@H](C3=O)[C@@]12F  1.49  0.21
C=NC#CBO.CC(C)=C(C)O>>CC1(C)CN=C=C(BO)C1(C)O  0.80  -1.03